Addition: 25 computed examples (electronic energies, gas phase; relative to separate molecules; closed-shell steps only; machine-learned potential, ±0.6 kcal/mol)

(barrier, reaction energy; kcal/mol)
C=C=CC=O.O=CO | C=C=CC(O)OC=O | 13 | -8
CCCC1=NN1.N=C(O)C=O | CCCC1=NN1C(O)C(=N)O | 17 | -15
C=C=CC(=O)O.CO | C=C(C=C(O)O)OC | 17 | -16
C=C=CS(C)=O.S | [CH2-]/C(S)=C\[S+](C)O | 22 | -11
C=C=Cc1ccco1.NO | C=CC([NH2+][O-])c1ccco1 | 24 | -8
C=C=CF.NN | [CH2-]/C(=C\F)[NH2+]N | 29 | 22
C=C=CC=C.CNC | C=C/C=C\CN(C)C | 30 | -31
C=C=CBr.Oc1ccccc1 | C/C(=C\Br)C1C=CC=CC1=O | 31 | -21
C#N.C=C=CB(O)O | N=CCC#CB(O)O | 33 | -12
C=C=CCCl.O=CO | C=C(CCCl)OC=O | 33 | -27
C#N.C=C=CP(C)C | C#CC(C=N)P(C)C | 34 | -8
C=C=CCCO.C=COC | COC(C)CC#CCCO | 38 | -27
C=C=CC(F)(F)F.c1ccoc1 | FC(F)(F)C#CCC1CC=CO1 | 40 | -3
C=C=CCC.F | CC/C=C(/C)F | 43 | -28
C#CCC=C=C.C=C/C=C/OC | C=C=CCC(=C)CC=C=COC | 44 | -21
C#N.C=C=CP(C)C | C#CC(N=C)P(C)C | 45 | 2
C=C=CCC=C.CNC | C=C=CCC(C)N(C)C | 46 | -21
C=C=CC1CO1.CS | CS/C(C)=C/C1CO1 | 47 | -38
C=C=CCC.F | C=CC(F)CC | 48 | -25
C=C=CCC#N.C=COC | C=C=CC=C=NCCOC | 48 | 7
C=C=CCC(=O)O.c1c[nH]cn1 | C=C[C@H](CC(=O)O)[C@H]1C=NC=N1 | 48 | -21
C=C=CC=C.CO | C=C=CC(C)OC | 53 | -16
C=C=Cc1ccccc1.Cl | C=C=C[C@H]1C=CC=C[C@@H]1Cl | 54 | 20
C=C=Cc1ccco1.CN | C=C=C[C@H]1OC=C[C@@H]1NC | 61 | 3
C#N.C=C=CC(C)C | [C-]#[N+]/C(C)=C/C(C)C | 62 | -22